Computed activation energies (gas phase, no zero-point energy; from a machine-learned potential)

reaction, barrier (kcal/mol)
CO[C@@](C)(S)C[C@H]1C=NC1 >> CC(=S)CC1C=NC1.CO  38.8 ± 0.7
CO[C@@](C)(S)C[C@H]1C=NC1 >> CC1C=NC1.COC(C)=S  77.4 ± 0.7
CO[C@@](C)(S)C[C@H]1C=NC1 >> C.COC(=S)CC1C=NC1  86.3 ± 2.1